Lowest calculated barriers found (gas phase, electronic energies; ±0.7 kcal/mol)

Start: NC[SH+]Cc1ccncc1

| product | barrier (kcal/mol) | reaction energy (kcal/mol) | kind |
|---|---|---|---|
| [NH3+]CSCc1ccncc1 | 19 | -19 | [1,3] hydrogen shift |